Reactions found by calculation (electronic energies, gas phase; reactants and products apart; from a machine-learned potential, ±1 kcal/mol)

C(=[O:3])[O:4][OH:5].O=C1OC(=O)[C:2](B(O)O)=[CH:1]1>>C([OH:3])=[O:4].O=C1OC(=O)[C@@:2]2(B(O)O)[C@@H:1]1[O:5]2
broken O4–O5, O5–H6; formed C1–O5, C2–O5, O3–H6
ΔE -36.9 kcal/mol, activation energy 22.9 kcal/mol

O=C1O[C:1](=[O:2])C=C1B(O)O.O=CO[OH:3]>>O=CO[O:3][C:1]1([OH:2])C=C(B(O)O)C(=O)O1
broken O3–H4; formed C1–O3, O2–H4
ΔE -3.3 kcal/mol, activation energy 37.5 kcal/mol